Easiest reactions found, calculated (gas phase, no zero-point energy; products apart; closed-shell steps only)

# COC#CC(=O)NNP
  COC#CC(=N)O.N=P   barrier 44.9 ± 0.7 kcal/mol, reaction energy +10.4 ± 0.6 kcal/mol
  COC1PNNC1=C=O   barrier 49.0 ± 0.6 kcal/mol, reaction energy -15.7 ± 0.7 kcal/mol
  OC(=C=C1CO1)NNP   barrier 60.5 ± 0.7 kcal/mol, reaction energy +28.1 ± 0.6 kcal/mol

---

# C=C(F)/C(O)=N/C(O)SC
  C=C(F)/C(O)=N/C=O.CS   barrier 38.8 ± 0.7 kcal/mol, reaction energy +4.5 ± 0.7 kcal/mol

---

# CC1=CCC(C)(CO)S1
  C[C@]12CC[C@](C)(OC1)S2   barrier 56.4 ± 0.7 kcal/mol, reaction energy -4.7 ± 0.6 kcal/mol
  CC(=S)CC/C(C)=C/O   barrier 67.8 ± 2.1 kcal/mol, reaction energy +16.6 ± 0.6 kcal/mol
  C=C(CO)CCC(C)=S   barrier 69.0 ± 0.6 kcal/mol, reaction energy +21.3 ± 0.6 kcal/mol
  CC(=S)/C=C\C(C)CO   barrier 72.2 ± 0.7 kcal/mol, reaction energy +21.4 ± 0.6 kcal/mol
  CC(=S)C/C=C(\C)CO   barrier 80.6 ± 0.7 kcal/mol, reaction energy +20.6 ± 0.6 kcal/mol
  CC1=CCC(CO)CS1   barrier 85.5 ± 0.6 kcal/mol, reaction energy +2.8 ± 0.6 kcal/mol
  C=O.CC1=CCC(C)S1   barrier 95.0 ± 0.6 kcal/mol, reaction energy +22.4 ± 0.6 kcal/mol

---

# C#CCC(C)(F)C(=C)C
  C#C/C=C(/C)C(=C)C.F   barrier 57.6 ± 0.6 kcal/mol, reaction energy +11.8 ± 0.6 kcal/mol
  C#CCC(=C)C(=C)C.F   barrier 57.7 ± 0.6 kcal/mol, reaction energy +13.5 ± 0.6 kcal/mol
  C=C(C)C1(C)C/C1=C/F   barrier 73.5 ± 0.6 kcal/mol, reaction energy +7.1 ± 0.6 kcal/mol
  CC1(C)C=C=CC1(C)F   barrier 76.2 ± 2.1 kcal/mol, reaction energy +28.9 ± 0.6 kcal/mol
  C=C1C=C(C)C(C)(F)C1   barrier 76.6 ± 0.6 kcal/mol, reaction energy -37.7 ± 0.6 kcal/mol

---

# C=COC=C
  C#C.CC=O   barrier 62.3 ± 0.3 kcal/mol, reaction energy +21.1 ± 0.2 kcal/mol
  C=CCC=O   barrier 71.0 ± 0.3 kcal/mol, reaction energy -15.4 ± 0.2 kcal/mol
  C#C.C=CO   barrier 83.9 ± 0.2 kcal/mol, reaction energy +30.4 ± 0.2 kcal/mol

---

# C=C=C(C#CCC)NC
  C=C/C(C#CCC)=N/C   barrier 45.5 ± 0.6 kcal/mol, reaction energy -21.2 ± 0.6 kcal/mol
  C#CC(=C=CCC)NC   barrier 53.1 ± 0.7 kcal/mol, reaction energy +3.6 ± 0.6 kcal/mol
  C=C=C=C=CCC.C=N   barrier 55.0 ± 0.7 kcal/mol, reaction energy +23.9 ± 0.7 kcal/mol
  C=C1C(/C=C\C)=C1NC   barrier 77.7 ± 0.7 kcal/mol, reaction energy -2.0 ± 0.6 kcal/mol